Calculated reaction energies (gas phase, electronic energies; products apart; closed-shell steps only; machine-learned potential, ±3 kJ/mol)

# CNC[C@@]12[BH2-][NH2+][C@H]1CC=NC2

| product | reaction energy (kJ/mol) |
|---|---|
| B1N[C@H]2CC=NC[C@@H]12.CNC | -27 |
| C=NCC1(CNC)[BH2-][NH2+]C1=C | +62 |

# C=NCCC(=S)/C(O)=N/C

| product | reaction energy (kJ/mol) |
|---|---|
| C=NCSC(=C)/C(O)=N/C | +18 |
| C=[NH+]C/C=C([S-])\C(O)=N\C | +109 |

# C=N/C(=C\O)N(CC)CO

| product | reaction energy (kJ/mol) |
|---|---|
| CCN(CO)/C(C=O)=N/C | -43 |
| C=N/C(=C\O)NCC.C=O | +73 |
| C=N/C(CO)=N/CC.C=O | +77 |
| CCN1COCN/C1=C\O | -29 |

# CC(=O)O[C@@]1(C)SCC[C@H]1C

| product | reaction energy (kJ/mol) |
|---|---|
| C=C1SCCC1C.CC(=O)O | +60 |
| CC(=O)O/C(C)=C(/C)CCS | +79 |
| C=C(O)O[C@@]1(C)SCC[C@H]1C | +114 |
| CC(=O)OCCC(C)C(C)=S | +66 |
| C[C@@]12O[C@](C)(O)C[C@@H]1CCS2 | +12 |
| CC(=O)C[C@@H]1CCS[C@]1(C)O | +35 |
| C=C[C@@H](C)[C@](C)(S)OC(C)=O | +92 |
| CO[C@@]1(C)SCC[C@H]1C.[C-]#[O+] | +111 |